Computed activation energies (electronic energies, gas phase; relative to separate molecules; closed-shell steps only; ±3 kJ/mol)

**C=C=CO.NC12CP1CO2**
→ C=C=COP1CC1(N)OC: barrier 241 kJ/mol